Calculated relative energies of isomers, kJ/mol (electronic energies, gas phase; best shapes found; ±1.8 kJ/mol)

COC1C(=O)CN1O < CO/C=C(\O)CN=O < CO[C@H]1ON2C[C@@]12O
0, 30, 68

---

O=P(O)(O)C[SiH3] < C=P(O)(O)O[SiH3] < O=P([O-])([OH2+])C[SiH3] < OP(O)(O)=C[SiH3]
0, 81, 133, 139

---

CN(C=O)[SiH](P)C#CS < CN1COC(=C=S)[SiH]1P < CN1CO[C@]2(C=S)P[Si@H]12
0, 88, 106

---

CC1(C)CC(=O)OC1(C)O < CC(=O)C(C)(C)CC(=O)O < CC(=O)CC(C)(C)C(=O)O < CC(=O)OC(=O)CC(C)C < C=C(O)C(C)(C)CC(=O)O < CC(O)(O)C(C)(C)C=C=O
0, 12, 13, 26, 67, 133

---

CCC(C)C(=O)C(=O)CO < COCC(=O)C(=O)C(C)C < CO/C=C(/O)C(=O)C(C)C < COCC(=O)C(O)=C(C)C
0, 48, 51, 65

---

CSCP(=O)(O)O < CSCP(=O)([O-])[OH2+] < CSC=P(O)(O)O < OP1(O)(O)CSC1
0, 134, 150, 152